Isomers, calculated energies in kcal/mol (electronic energies, gas phase; best shapes found; from a machine-learned potential, ±0.5 kcal/mol)

C[C@@H](CCCl)[C@@](C)(N)Cl  0
C[C@H](Cl)[C@](C)(N)CCCl  2
C[C-](Cl)C(C)([NH3+])CCCl  64

O=C1CCCCO1  0
OC1CCC=CO1  18
O=CCCCC=O  18
O=CCC/C=C/O  27
O=C[C@H]1CC[C@H]1O  32

N=CC(N)=C1CC1  0
N/C=C(/N)C1=CC1  20
[NH-]C(C=[NH2+])=C1CC1  34

C[C@H]1C[C@H](c2ccco2)C=CO1  0
O=CCC1=C2OC=CC2CCC1  5
C=CCC(CC=O)c1ccco1  11